Calculated reaction energies (gas phase, no zero-point energy; products apart; closed-shell steps only; ±4 kJ/mol)

{"reactant": "CN(C)c1ccnc(C(=O)O)n1", "reactions_kj_mol": [{"product": "CN(C)c1ccncn1.O=C=O", "reaction_energy": -16, "type": "loss of carbon dioxide"}, {"product": "CN(C)C1=N/C(=C(/[O-])O)[NH+]=C=C1", "reaction_energy": 169, "type": "[1,2] hydrogen shift"}]}